Calculated reactions, lowest barriers found (electronic energies, gas phase; products apart, ions in contact; closed-shell steps only)

Reactions of C=C(PO)C(C)C=N

| product | barrier (kcal/mol) | reaction energy (kcal/mol) | kind |
|---|---|---|---|
| C=C1PO[C@H](N)[C@H]1C | 34.3 ± 0.6 | -12.3 ± 0.6 |  |
| C=C([P-]O)C(C)C=[NH2+] | 40.2 ± 2.1 | 34.2 ± 0.6 | [1,5] hydrogen shift |
| C[C@H](C=N)[C@H]1CP1O | 49.3 ± 2.1 | -5.5 ± 0.6 |  |
| C/C(=P/O)C(C)C=N | 49.9 ± 0.6 | -5.2 ± 0.6 | [1,3] hydrogen shift |
| C#CPO.C/C=C/N | 66.7 ± 0.6 | 37.6 ± 0.6 |  |
| C=C(PO)/C(C)=C\N | 69.0 ± 0.6 | -1.7 ± 0.6 | [1,3] hydrogen shift |
| C[C@H]1C=NC[C@H]1PO | 83.9 ± 0.6 | -12.8 ± 0.6 |  |

* * *

Reactions of B/C=C(\O)C(C)C

| product | barrier (kcal/mol) | reaction energy (kcal/mol) | kind |
|---|---|---|---|
| BCC(=O)C(C)C | 44.8 ± 0.5 | 1.6 ± 0.5 | [1,3] hydrogen shift |
| B=CC(O)C(C)C | 62.6 ± 0.5 | 31.7 ± 0.5 |  |
| BC=C=O.CCC | 87.3 ± 0.5 | 10.8 ± 0.5 |  |
| BC=C=C(C)C.O | 87.4 ± 0.5 | 32.4 ± 0.5 | loss of water |
| BC[C@]1(O)C[C@@H]1C | 93.5 ± 0.5 | 25.1 ± 0.5 |  |

* * *

Reactions of C/N=C(\C#CO)CO

| product | barrier (kcal/mol) | reaction energy (kcal/mol) | kind |
|---|---|---|---|
| C=NC(=C=CO)CO | 40.0 ± 0.6 | -0.6 ± 0.6 | [1,5] hydrogen shift |
| C/N=C(\C=C=O)CO | 62.4 ± 0.6 | -32.0 ± 0.6 |  |
| C/N=C1\C=C(O)OC1 | 72.8 ± 0.6 | -41.8 ± 0.6 |  |
| OCC1=C=C(O)CN1 | 90.2 ± 0.6 | -2.5 ± 0.6 |  |
| C/N=C\C#CO.C=O | 99.5 ± 0.6 | 26.2 ± 0.6 | loss of formaldehyde |

* * *

Reactions of O=C1N=CCC1F

| product | barrier (kcal/mol) | reaction energy (kcal/mol) | kind |
|---|---|---|---|
| F.O=C1C=CC=N1 | 63.1 ± 0.5 | 12.2 ± 0.5 | loss of hydrogen fluoride |
| C=C/N=C1/OC1F | 72.6 ± 0.5 | 46.3 ± 0.5 | [1,5] shift of a group |
| O=C=NC/C=C/F | 78.3 ± 0.5 | 4.7 ± 0.5 |  |
| [C-]#[N+]C(=O)C(C)F | 79.1 ± 0.5 | 20.2 ± 0.5 |  |
| OC1=C(F)CC=N1 | 84.6 ± 0.5 | 12.5 ± 0.5 | [1,3] hydrogen shift |
| O=C(F)C1CC=N1 | 91.0 ± 0.5 | 14.4 ± 0.5 |  |
| OC1=NC=CC1F | 95.1 ± 0.5 | 8.2 ± 0.5 | [1,5] hydrogen shift |

* * *

Reactions of CSC(C)OC1=C(C)C1

| product | barrier (kcal/mol) | reaction energy (kcal/mol) | kind |
|---|---|---|---|
| C[CH-][S+](C)C1(C)CC1=O | 37.0 ± 0.6 | 24.2 ± 0.6 | [2,3] sigmatropic shift |
| C=CSC.CC1CC1=O | 40.5 ± 0.6 | -3.1 ± 0.6 |  |
| CS[C@H](C)[C@@]1(C)CC1=O | 54.0 ± 2.1 | -29.8 ± 0.6 | [1,3] shift of a group |
| C/C=[S+]/C.CC1=C([O-])C1 | 54.7 ± 2.1 | 53.0 ± 2.1 | dissociation |

* * *

Reactions of CC/C(C)=C\C(CC)OC

| product | barrier (kcal/mol) | reaction energy (kcal/mol) | kind |
|---|---|---|---|
| C=O.CC/C=C/C(C)CC | 48.7 ± 0.4 | 12.1 ± 0.4 | loss of formaldehyde |
| C=O.CC/C=C\C(C)CC | 56.0 ± 0.4 | 13.0 ± 0.4 | loss of formaldehyde |
| C/C=C(C)/C=C/CC.CO | 64.7 ± 0.4 | 13.2 ± 0.4 | loss of methanol |
| C/C=C(C)/C=C\CC.CO | 78.9 ± 0.4 | 17.6 ± 0.4 | loss of methanol |

* * *

Reactions of CCC1(CO)NCO1

| product | barrier (kcal/mol) | reaction energy (kcal/mol) | kind |
|---|---|---|---|
| C=O.CCC(=N)CO | 35.3 ± 0.6 | 4.7 ± 0.6 | retro-[2+2] cycloaddition |
| C=N.CCC(=O)CO | 42.2 ± 0.6 | 0.2 ± 0.6 | retro-[2+2] cycloaddition |

* * *

Reactions of C[C@H](C(N)=S)[C@@H](Br)[C@@H](N)O

| product | barrier (kcal/mol) | reaction energy (kcal/mol) | kind |
|---|---|---|---|
| C[C@H](C(N)=S)[C@@H](Br)C=O.N | 37.9 ± 0.7 | 13.7 ± 0.7 | loss of ammonia |
| C[C@H]1[C@@H](Br)[C@H](O)N[C@@]1(N)S | 39.5 ± 0.7 | 7.2 ± 0.7 |  |
| C[C@H]1[C@@H](Br)[C@@H](N)O[C@@]1(N)S | 43.1 ± 0.7 | 9.8 ± 0.7 |  |
| C/C(=C/C(N)O)C(=[NH2+])S.[Br-] | 57.0 ± 0.7 | 20.1 ± 0.7 | loss of bromide |
| C[C@H](C(N)=S)[C@@H](Br)C=N.O | 61.8 ± 0.7 | 15.2 ± 0.7 | loss of water |
| CC(C(N)=S)/C(Br)=C\N.O | 66.1 ± 0.7 | 14.2 ± 0.7 | loss of water |
| CC(CBr)C(N)=S.NC=O | 71.5 ± 0.8 | 2.2 ± 0.7 |  |